Lowest calculated barriers found (gas phase, no zero-point energy; products apart; closed-shell steps only; from a machine-learned potential, ±0.7 kcal/mol)

**CCNCCC(C)(C)C=O**
1. C=CC(C)(C)C=O.CCN; barrier 69 kcal/mol; energy change 19 kcal/mol